Calculated barriers for different R in [R]COP(OC)OC (gas phase, no zero-point energy; products apart; closed-shell steps only; lowest routes found; machine-learned potential, ±0.7 kcal/mol)

R = cyano: COP(OC)OCC#N → COPOC.N#CC=O

barrier, reaction energy (kcal/mol)
R = methylthio, 65.6, 29.3
R = dimethylamino, 66.2, 20.3
R = 4-pyridyl, 67.0, 35.8
R = trifluoromethoxy, 68.2, 30.1
R = cyano, 68.3, 43.4
R = isopropyl, 69.2, 37.9
R = vinyl, 69.5, 33.9
R = difluoromethyl, 70.4, 44.7
R = amino, 71.3, 22.6
R = methoxymethyl, 72.2, 38.7
R = cyanomethyl, 74.0, 42.2
R = dihydroxyboryl, 74.8, 44.9
R = acetamido, 79.2, 27.5
R = propargyl, 80.4, 39.2
R = propynyl, 81.7, 37.1
R = 2-hydroxyethyl, 86.6, 38.4